Computed activation energies (gas phase, no zero-point energy; relative to separate molecules; closed-shell steps only; from a machine-learned potential)

CC1(C)N=C1N
* C=C(C)C(=N)N, activation energy 53.2 ± 2.1 kcal/mol
* CC(C)(N)C#N, activation energy 62.3 ± 2.0 kcal/mol
* CC1(C)NC1=N, activation energy 73.8 ± 0.4 kcal/mol  ([1,3] hydrogen shift)
* CC(C)C1=NN1, activation energy 79.8 ± 2.0 kcal/mol
* C.CC1=NC1=N, activation energy 97.0 ± 0.4 kcal/mol  (loss of methane)
C=COC(=O)C(CC)C1CC1
* CC=O.CCC(=C=O)C1CC1, activation energy 68.2 ± 0.5 kcal/mol  (loss of acetaldehyde)
* C=COC(=O)C(CC)C(=C)C, activation energy 74.2 ± 2.1 kcal/mol
* C=COC(=O)C(/C=C/C)CC, activation energy 75.0 ± 2.0 kcal/mol
* CC[C@H]1C(=O)O[C@@H]2CCC[C@@H]21, activation energy 79.5 ± 2.1 kcal/mol
* C=CO/C(O)=C(\CC)C1CC1, activation energy 80.9 ± 0.4 kcal/mol  ([1,3] hydrogen shift)
B/C=C(/O)Cl.C=CN
* B[C@H](C(=O)Cl)[C@H](C)N, activation energy 8.2 ± 0.6 kcal/mol  (addition)
* BC=C=O.CC=N.Cl, activation energy 8.7 ± 0.6 kcal/mol  (loss of hydrogen chloride)
* BCC(O)(Cl)CC=N, activation energy 21.1 ± 0.6 kcal/mol  (addition)
C/C=C1\COP1.CC(S)CNN
* C/C=C\COPN(N)CC(C)S, activation energy 42.0 ± 0.8 kcal/mol
CC1SN(C)CC1=S
* C=NSC(C)C(=C)S, activation energy 48.2 ± 0.6 kcal/mol
* CC1=C([S-])C[NH+](C)S1, activation energy 50.5 ± 0.6 kcal/mol  (hydrogen shift)
* CC1SN(C)C=C1S, activation energy 64.5 ± 0.6 kcal/mol  ([1,3] hydrogen shift)
CC1=NC(C)(F)NOC1
* CC1=CONC(C)=N1.F, activation energy 40.6 ± 0.6 kcal/mol  (loss of hydrogen fluoride)
* CC1=NC(C)(F)CON1, activation energy 41.7 ± 0.6 kcal/mol  ([1,3] shift of a group)
* CC1=NC(C)=NOC1.F, activation energy 43.2 ± 0.6 kcal/mol  (loss of hydrogen fluoride)
* C=C1N=C(C)CON1.F, activation energy 65.1 ± 0.6 kcal/mol  (loss of hydrogen fluoride)
* C=C1CONC(C)(F)N1, activation energy 70.5 ± 0.6 kcal/mol  ([1,3] hydrogen shift)
* CC1=CONC(C)(F)N1, activation energy 74.6 ± 0.6 kcal/mol
* CNC1(F)N=C(C)CO1, activation energy 76.9 ± 0.6 kcal/mol
* CC(=N)CO/N=C(/C)F, activation energy 96.2 ± 0.6 kcal/mol